Calculated reactions, lowest barriers found (gas phase, no zero-point energy; relative to separate molecules; products apart, ions in contact; closed-shell steps only)

**CC1=NN(C)C1.CN1CNOC1**

| product | reaction energy (kcal/mol) | barrier (kcal/mol) | kind |
|---|---|---|---|
| C.CN1CON(C2=NN(C)C2)C1 | -1.8 ± 0.8 | 86.6 ± 0.9 |  |


**C=CC(CCC)OC**

| product | reaction energy (kcal/mol) | barrier (kcal/mol) | kind |
|---|---|---|---|
| C/C=C/CCC.C=O | +8.9 ± 0.3 | 47.7 ± 0.3 | loss of formaldehyde |
| C/C=C\CCC.C=O | +10.0 ± 0.3 | 49.9 ± 0.4 | loss of formaldehyde |
| C.C=CC.C=CC=O | +21.9 ± 0.3 | 93.8 ± 0.3 |  |
| CO[C@H]1C[C@@H](C)[C@@H]1C | -1.0 ± 0.3 | 97.4 ± 0.3 |  |


**N#CC(=S)C1=CCCO1**

| product | reaction energy (kcal/mol) | barrier (kcal/mol) | kind |
|---|---|---|---|
| N#C/C(S)=C1\C=CCO1 | -7.3 ± 0.6 | 60.6 ± 0.6 | [1,5] hydrogen shift |
| N=C=C([S-])C1=[O+]CC=C1 | +31.9 ± 0.6 | 68.3 ± 0.6 | [1,6] hydrogen shift |
| [S-]C1=C=NC2CC[O+]=C12 | +60.6 ± 2.1 | 68.9 ± 2.1 | ring closure (ring of 5) |
| C/C=C\C(=O)C(=S)C#N | +3.8 ± 0.6 | 69.0 ± 0.6 |  |


**CC1=C(C=S)B(O)CC1**

| product | reaction energy (kcal/mol) | barrier (kcal/mol) | kind |
|---|---|---|---|
| C=C1CC[B-](O)=C1C=[SH+] | +12.0 ± 0.6 | 32.2 ± 0.6 | [1,5] hydrogen shift |
| CC12CC[B-](O)=C1C=[S+]2 | +20.2 ± 0.6 | 38.2 ± 0.6 | ring closure (ring of 4) |
| CC1=CC[B-](O)=C1C=[SH+] | +6.1 ± 0.6 | 59.8 ± 0.7 | [1,5] hydrogen shift |
| C=C/C(C)=C(\BO)C=S | +33.0 ± 0.7 | 87.1 ± 0.6 |  |


**C=C=NOC(N)C=O**

| product | reaction energy (kcal/mol) | barrier (kcal/mol) | kind |
|---|---|---|---|
| CC#N.NC(=O)C=O | -74.6 ± 0.6 | 19.6 ± 0.6 |  |
| N#CCOC(N)C=O | -56.3 ± 0.6 | 22.7 ± 2.1 | [1,3] shift of a group |
| C=C(N=O)O/C=C/N | +8.2 ± 0.6 | 41.9 ± 0.6 | [3,3] sigmatropic shift |
| NC(=O)COC1=NC1 | -39.8 ± 0.6 | 50.2 ± 0.6 |  |


**CSCC(N=O)C(N)=O**

| product | reaction energy (kcal/mol) | barrier (kcal/mol) | kind |
|---|---|---|---|
| CSC/C=N\O.N=C=O | -2.1 ± 0.6 | 40.2 ± 0.7 | loss of isocyanic acid |
| CSC/C=N/O.N=C=O | -2.3 ± 0.6 | 42.1 ± 0.7 | loss of isocyanic acid |
| CSC/C=[NH+]/[O-].N=C=O | +10.5 ± 0.6 | 43.9 ± 0.7 | loss of isocyanic acid |
| CSCC(N=O)C(=N)O | +13.7 ± 0.6 | 48.8 ± 0.7 | [1,3] hydrogen shift |
| CSC/C(N=O)=C(/N)O | -1.5 ± 0.7 | 54.2 ± 0.7 | [1,3] hydrogen shift |
| N[C@]1(O)CSC[C@@H]1N=O | +3.8 ± 0.6 | 73.2 ± 0.6 |  |


**COCC1C=CC=C/C1=[O+]\CCl**

| product | reaction energy (kcal/mol) | barrier (kcal/mol) | kind |
|---|---|---|---|
| COCC1=C(OCCl)[CH+]C=CC1 | +9.2 ± 0.8 | 21.5 ± 0.8 | [1,2] hydrogen shift |
| C=[O+]C[C@H]1C=CC=C[C@@H]1OCCl | +29.6 ± 0.8 | 43.3 ± 0.8 | [1,5] hydrogen shift |
| C.O=CC1C=CC=C/C1=[O+]/CCl | +5.6 ± 0.8 | 80.2 ± 2.2 | loss of methane |
| C[O+]1C[C@H]2C=CCC=C2O[C@@H]1Cl | +14.7 ± 0.8 | 100.6 ± 0.8 |  |


**CC(C)(N)N1OBOC1O**

| product | reaction energy (kcal/mol) | barrier (kcal/mol) | kind |
|---|---|---|---|
| CC(C)(N)N(C=O)OBO | -1.6 ± 0.7 | 33.5 ± 0.7 |  |
| CC(C)(N)/[N+](=C/O)OB[O-] | +27.5 ± 0.7 | 33.5 ± 0.7 | ring opening |
| CC(C)(N)NOBOC=O | +4.2 ± 0.7 | 37.7 ± 0.7 |  |
| CC(C)=N.OC1NOBO1 | +19.8 ± 0.7 | 55.4 ± 0.7 |  |
| C=C(C)N1OBOC1O.N | +21.9 ± 0.7 | 78.7 ± 0.7 | loss of ammonia |
| C.CC(=N)N1OBOC1O | +13.5 ± 0.7 | 95.9 ± 0.7 | loss of methane |


**FC(F)BCC1CC1**

| product | reaction energy (kcal/mol) | barrier (kcal/mol) | kind |
|---|---|---|---|
| C=CCCBC(F)F | -6.0 ± 0.6 | 8.4 ± 0.6 |  |
| FBC(F)CC1CC1 | -43.6 ± 0.6 | 20.4 ± 0.6 |  |
| FCB(F)CC1CC1 | -51.8 ± 0.6 | 23.3 ± 0.6 |  |
| C[C@H]1C[C@H]1BC(F)F | -7.3 ± 0.6 | 69.8 ± 0.6 |  |


**FC1=CC2C=NC=C1C2**

| product | reaction energy (kcal/mol) | barrier (kcal/mol) | kind |
|---|---|---|---|
| FC1=C2C=N[C@H]3[C@@H](C2)[C@@H]13 | -3.5 ± 0.8 | 2.8 ± 0.7 | ring closure (ring of 3) |
| C=C1C=NC=CC=C1F | -46.8 ± 0.7 | 25.1 ± 0.7 | ring opening |
| FC1=C2[C@H]3[C@@H]1[C@H]3[C@@H]1N[C@H]21 | +25.0 ± 0.6 | 62.5 ± 2.1 |  |
| FC1=C[C@]23CN=C[C@]12C3 | -7.2 ± 0.6 | 63.2 ± 0.8 |  |
| F[C@H]1C2=C=N[C@H]3[C@@H](C2)[C@H]31 | +4.1 ± 0.6 | 66.7 ± 0.7 |  |


**CN(C=O)C1CCOC1**

| product | reaction energy (kcal/mol) | barrier (kcal/mol) | kind |
|---|---|---|---|
| C/N=C/O.C1=CCOC1 | +31.7 ± 0.6 | 63.4 ± 0.6 |  |
| C/N=C/OC1CCOC1 | +15.4 ± 0.6 | 70.2 ± 0.7 | [1,3] shift of a group |
| C/N=C\O.C1=CCOC1 | +35.3 ± 0.6 | 71.9 ± 0.6 |  |
| C=CC(CO)N(C)C=O | +7.8 ± 0.6 | 84.5 ± 0.6 |  |
| C=C(CCO)N(C)C=O | +6.8 ± 0.6 | 85.5 ± 0.6 |  |
| CCC(C=O)N(C)C=O | -3.5 ± 0.6 | 86.1 ± 2.1 |  |
| C1CCOC1.CN=C=O | +10.8 ± 0.6 | 97.2 ± 0.6 |  |


**CC(C)C(O)=S.CC[Si](C)(S)Br**

| product | reaction energy (kcal/mol) | barrier (kcal/mol) | kind |
|---|---|---|---|
| CC[Si](C)(Br)OC(=S)C(C)C.S | -7.9 ± 0.8 | 42.9 ± 0.8 |  |
| C.CC(C)C(=O)S.CC[Si](=S)Br | +21.9 ± 0.8 | 44.5 ± 0.8 | loss of methane |